Addition, calculated reaction energy (gas phase, electronic energies; relative to separate molecules; closed-shell steps only)

reaction energy in kJ/mol
CC(=O)O/C=C\C=O.O=CO → CC(=O)OC/C=C\OC(=O)O: -82 ± 2
C1=NC=NNC1.CC(S)(Cl)CO → C[C@](S)(Cl)CO[C@@H]1CNN=CN1: -65 ± 4
C=CCCN.c1c[nH]cn1 → C[C@H](CCN)[C@@H]1C=NC=N1: -38 ± 3
C=P.O=C/C=C/C1CC1 → C=PC(O)/C=C/C1CC1: -42 ± 3
C=[N+]=[N-].NCc1cccs1 → C=NNc1ccsc1CN: -82 ± 3
C=CC(=C)C.COCN → C=C(C)[C@H](C)[C@H](N)OC: -96 ± 3
Br.C=C(C)/C=C/C=O → C=C(C)/C=C/C(O)Br: -35 ± 2
C=CC=C.NCCC(=O)O → C=C[C@H](C)[C@H](CN)C(=O)O: -75 ± 3
C=CC/C=C/C=O.Cl → O=C/C=C/CCCCl: -80 ± 2
O=C/C=C/CF.c1cc[nH]c1 → O=C[C@H](CCF)[C@@H]1C=CN=C1: -21 ± 3
N#C/C=C/C=O.O=COO → N#CC(/C=C\O)OOC=O: -30 ± 3
NCCC(=O)O.c1cc[nH]c1 → NCCC(O)(O)c1cc[nH]c1: 3 ± 3
N#CC/C=C/C=O.P → N#CCC/C=C\OP: -79 ± 2
C#[N+][O-].NC/C=C/C=O → NCC(C#[N+][O-])/C=C\O: -83 ± 3
O=C/C=C\c1ccco1.O=[O+][O-] → O=C(/C=C\c1ccco1)OOO: -267 ± 2
CC(=O)O.O=C/C=C/C1CC1 → CC(O)(O)C(C=C=O)C1CC1: 9 ± 2
O=C/C=C\Cl.c1c[nH]cn1 → O=CC[C@H](Cl)[C@H]1C=NC=N1: -38 ± 3
C=COC.NCC(N)=O → COCCOC(=N)CN: 12 ± 3
Cl.O=C/C=C/c1ccncc1 → O=CC(Cl)Cc1ccncc1: -48 ± 3
C/C=C/C=O.NN → CC(/C=C\O)NN: -50 ± 2
N.O=C/C=C/C(F)F → NC(O)/C=C/C(F)F: -36 ± 2
Cl.N#C/C=C\C=O → N=C(Cl)/C=C\C=O: -5 ± 2
O=C/C=C/CO.S → O=CC(S)CCO: -84 ± 2
C=CC=O.c1cc[nH]c1 → C=C(C=O)C1C=CCN1: 8 ± 3
CNC.Nc1ccc(/C=C/C=O)cc1 → CN(C)C(CC=O)c1ccc(N)cc1: -50 ± 4